Computed reactions and their energies (electronic energies, gas phase; relative to separate molecules; ±0.6 kcal/mol)

{
 "reactant": "C=CC=C.CC(=N)[SiH3]",
 "reactions_kcal_mol": [
  {
   "product": "C=CC(C)NC(=C)[SiH3]",
   "reaction_energy": -16.1,
   "type": "addition"
  },
  {
   "product": "C=CCCNC(C)=[SiH2]",
   "reaction_energy": 2.1,
   "type": "addition"
  },
  {
   "product": "C/C=C/C[SiH2]C(C)=N",
   "reaction_energy": -31.4,
   "type": "addition"
  }
 ]
}